Computed activation energies (gas phase, no zero-point energy; relative to separate molecules; closed-shell steps only)

reaction, barrier (kcal/mol)
BrCC1OS[BH-]1[N+]12CCC(C1)C2>>BrC[C@H]1BN2CC[C@@H](CSO1)C2,45.4 ± 0.9
NCC(F)CC(F)=S>>F.NC/C=C/C(F)=S,57.6 ± 0.6
NCC(F)CC(F)=S>>C=C(F)S.N/C=C/F,59.1 ± 0.6
NCC(F)CC(F)=S>>F.NCC(F)C=C=S,61.5 ± 0.6
NCC(F)CC(F)=S>>F[C@H]1CNS[C@H](F)C1,69.4 ± 0.6
NCC(F)CC(F)=S>>[NH3+]C[C-](F)CC(F)=S,70.4 ± 0.6
C#CC(N)(N)S.C=C1C(=C)C1N>>NC1C2=C1CC(C(N)(N)S)=CC2,25.9 ± 0.8
C#CC(N)(N)S.C=C1C(=C)C1N>>C=C1C(N)=C1C/C=C/C(N)(N)S,35.5 ± 0.9
C#CC(N)(N)S.C=C1C(=C)C1N>>C#C[C@](N)(S)N[C@@]1(C)C(=C)[C@@H]1N,61.5 ± 0.9
C=C=C(S)C=C.CNCC(=O)O>>C=C(OC(=O)CNC)/C(S)=C\C,35.0 ± 0.8
C=C=C(S)C=C.CNCC(=O)O>>C=C1C(S)=CCOC1(O)CNC,36.6 ± 0.9
NC1=C=CNCC1>>N=C1C=CNCC1,27.8 ± 0.5
NC1=C=CNCC1>>C#CC(=C)N.C=N,43.5 ± 0.5
NC1=C=CNCC1>>[NH-]C1=C=C[NH2+]CC1,52.1 ± 0.5
C[C@H]1C[C@@]1(S)Cl>>CC1CC1=S.Cl,52.6 ± 0.4
C[C@H]1C[C@@]1(S)Cl>>C=C(S)C(C)Cl,55.1 ± 2.1
C[C@H]1C[C@@]1(S)Cl>>CCCC(=S)Cl,59.5 ± 0.4
C[C@H]1C[C@@]1(S)Cl>>CC(C)C(=S)Cl,61.1 ± 0.4
C[C@H]1C[C@@]1(S)Cl>>C=CC(C)(S)Cl,75.0 ± 2.0